Computed reactions, easiest found (gas phase, electronic energies; products apart; closed-shell steps only; from a machine-learned potential)

reaction, reaction energy, barrier (kJ/mol)
C[C@H]1C[C@H](C)S1 >> C=CC.CC=S  113 ± 2  238 ± 9
N#CO/C(F)=C1\NS1 >> N#COC1(F)SC1=N  -110 ± 2  94 ± 9
N#CO/C(F)=C1\NS1 >> N#COC(F)=C=[NH+][S-]  57 ± 2  172 ± 9
N#CO/C(F)=C1\NS1 >> O=C(F)C1=NS1.[C-]#[NH+]  -28 ± 2  200 ± 3
N#CO/C(F)=C1\NS1 >> N#CC1(C(=O)F)NS1  -222 ± 2  211 ± 2
N#CO/C(F)=C1\NS1 >> N#COC(F)=C=NS  0 ± 2  299 ± 9
O=C1CC=C1CCl >> C=CC(=C=O)CCl  -2 ± 2  126 ± 2
O=C1CC=C1CCl >> C=C1C=CC1=O.Cl  78 ± 2  269 ± 2
O=C1CC=C1CCl >> O[C@]12C[C@H]1/C2=C\Cl  185 ± 2  284 ± 2
O=C1CC=C1CCl >> O=C1CC=C(Cl)C1  -93 ± 2  326 ± 2
O=C1CC=C1CCl >> OC1=CC=C1CCl  204 ± 2  397 ± 2
CNO[C@H](Br)[C@@H](Cl)ON(C)C >> C=NC.CNO[C@H](Br)[C@H](O)Cl  -71 ± 3  244 ± 3